Computed reactions, easiest found (electronic energies, gas phase; products apart; closed-shell steps only)

{
 "reactant": "FC1=C2C(=S)COC12",
 "reactions_kcal_mol": [
  {
   "product": "F[C]C1=COCC1=S",
   "barrier": 10,
   "reaction_energy": -13,
   "error": 1,
   "type": "ring opening"
  },
  {
   "product": "C=O.FC1=CC1=C=S",
   "barrier": 39,
   "reaction_energy": 30,
   "error": 1,
   "type": "retro-[4+2] cycloaddition"
  },
  {
   "product": "FC12C=C1C(=S)CO2",
   "barrier": 41,
   "reaction_energy": -6,
   "error": 1,
   "type": "[1,3] shift of a group"
  },
  {
   "product": "F[C@@H]1C2=C([S-])C=[O+][C@H]21",
   "barrier": 60,
   "reaction_energy": 4,
   "error": 2,
   "type": "hydrogen shift"
  }
 ]
}

{
 "reactant": "C/N=C(\\C)C(C)(C)CC(C)C",
 "reactions_kcal_mol": [
  {
   "product": "C/N=C(\\C)C(C)C.C=C(C)C",
   "barrier": 113,
   "reaction_energy": 20,
   "error": 1
  }
 ]
}

{
 "reactant": "C=C1NCC(C)(F)O1",
 "reactions_kcal_mol": [
  {
   "product": "C=C=NCC(C)=O.F",
   "barrier": 52,
   "reaction_energy": 28,
   "error": 1,
   "type": "loss of hydrogen fluoride"
  },
  {
   "product": "C=C(F)CNC(C)=O",
   "barrier": 59,
   "reaction_energy": -5,
   "error": 1
  },
  {
   "product": "CC1=NCC(C)(F)O1",
   "barrier": 61,
   "reaction_energy": -16,
   "error": 1,
   "type": "[1,3] hydrogen shift"
  },
  {
   "product": "C=C=NCC(C)(O)F",
   "barrier": 69,
   "reaction_energy": 15,
   "error": 1
  },
  {
   "product": "C=C(F)CNC(=C)O",
   "barrier": 72,
   "reaction_energy": 21,
   "error": 1
  }
 ]
}